Retro-[4+2] cycloaddition, calculated reaction energy (electronic energies, gas phase; products apart; closed-shell steps only; from a machine-learned potential)

reaction energy in kcal/mol
- C#C[C@@H]1C(Cl)=C=NN[C@@H]1O → C#C/C=C(/Cl)C#N.N=CO: -50.5 ± 0.7
- C1=N[C@@H]2N[C@H]1CO2 → C=O.c1c[nH]cn1: -7.1 ± 0.5
- CCOC1=C(F)CN=CS1 → C#N.C=C(F)C(=S)OCC: 7.6 ± 0.7
- CC1CC=C(O)OC1 → C=CC.C=CC(=O)O: 12.5 ± 0.3
- CC1(CN)CN=C(Br)CO1 → C=NC(=C)Br.CC(=O)CN: 30.5 ± 0.7
- NCC1(C=S)N=CCNS1 → C=C/N=C(\C=S)CN.N=S: 55.2 ± 2.1